Calculated reaction energies (gas phase, no zero-point energy; products apart, ions in contact; closed-shell steps only; ±0.02 eV)

reactant: N[N:4]1C(=[CH2:1])CO[CH:2]1[CH3:3]
product: N/[N:4]=C(/CO[CH:2]=[CH2:3])[CH3:1]
bonds: broken C2-N4, C3-H5; formed C1-H5
reaction energy: 0.32 eV

reactant: C=C1CO[CH:1](C)N1[NH2:2]
product: C=C1CO[C:1](C)=[N+]1[NH-:2].[H:3][H:4]
bonds: broken C1-H3, N2-H4; formed H3-H4
reaction energy: 2.17 eV

reactant: C=C1C[O:1][CH:2]([CH3:3])N1N
product: C=C(C[OH:1])N(N)[CH:2]=[CH2:3]
bonds: broken O1-C2, C3-H4; formed O1-H4
reaction energy: 0.60 eV

reactant: C[CH:4]1N(N)C(=[CH2:1])[CH2:2][O:3]1
product: C[C:4](N(N)C([CH3:1])=[CH2:2])=[O:3]
bonds: broken C2-O3, C4-H5; formed C1-H5
reaction energy: -0.65 eV

---

reactant: C[NH:1][C@:2]1(C)[PH:3][C@@H:4]1[Cl:5]
product: C/[N:1]=[C:2](\C)[CH:4]=[PH:3].[ClH:5]
bonds: broken N1-H6, C2-P3, C4-Cl5; formed Cl5-H6
reaction energy: 0.36 eV

reactant: CN[C@:1]1(C)[PH:2][C@@H:3]1Cl
product: CN[CH:1](C)[C:3](Cl)=[PH:2]
bonds: broken C1-P2, C3-H4; formed C1-H4
reaction energy: -0.02 eV

reactant: CN[C@]1(C)[PH:1][C@@H:2]1[Cl:3]
product: CNC1(C)[P:1]=[CH:2]1.[ClH:3]
bonds: broken P1-H4, C2-Cl3; formed Cl3-H4
reaction energy: 1.17 eV

reactant: C[C@@]1([NH:1]C)[PH:2][C@@H:3]1[Cl:4]
product: CC1([NH2+:1]C)[P:2]=[CH:3]1.[Cl-:4]
bonds: broken P2-H5, C3-Cl4; formed N1-H5
reaction energy: 0.67 eV

---

reactant: Br[C@H]1C[C@@]12S[O:3][BH:1][C@@H]2[OH:2]
product: BrC1CC12S[OH+:3][BH-:1]1C2[O:2]1
bonds: broken O2-H4; formed B1-O2, O3-H4
reaction energy: 1.15 eV

reactant: O[C@H:2]1[BH:1][O:3][S:4][C@@:5]12C[C@@H:6]2Br
product: O/[CH:2]=[C:5]1\C[CH:6](Br)[S:4]1.[BH:1]=[O:3]
bonds: broken B1-C2, O3-S4, C5-C6; formed S4-C6
reaction energy: -0.30 eV

reactant: Br[C@@H]1C[C@:3]12SOB[C@H:1]2[OH:2]
product: Br[C@@H]1C[C@@H:3]1SOB[CH:1]=[O:2]
bonds: broken C1-C3, O2-H4; formed C3-H4
reaction energy: 0.68 eV